Substitution at carbon, calculated (gas phase, no zero-point energy; relative to the pair in contact; closed-shell steps only; from a machine-learned potential, ±0.7 kcal/mol)

barrier in kcal/mol
Brc1ccccn1.C=[O+]C>>C=O.C[n+]1ccccc1Br  4.3
C=[O+]C.CS(=O)c1ccccn1>>C=O.CO[S+](C)c1ccccn1  5.2
C=C[O-].ClCc1ccccn1>>C=COCc1ccccn1.[Cl-]  13.0
Brc1ccccn1.[F-]>>Fc1ccccn1.[Br-]  14.9
CSc1ccccn1.C[O-]>>COC.[S-]c1ccccn1  19.2
CSc1ccccn1.[F-]>>CF.[S-]c1ccccn1  21.9
CSc1ccccn1.[Cl-]>>CCl.[S-]c1ccccn1  25.8
C#CCc1ccccn1.C=[O+]C>>C#CCc1cccc[n+]1C.C=O  41.6
C=[O+]C.FC(F)(F)c1ccccn1>>C=O.C[n+]1ccccc1C(F)(F)F  46.7
CP(C)c1ccccn1.[Cl-]>>C/P=c1/cccc[n-]1.CCl  52.4
FC(F)(F)c1ccccn1.[Br-]>>Brc1ccccn1.F[C-](F)F  83.2
FC(F)(F)c1ccccn1.[Br-]>>FC(F)(Br)c1ccccn1.[F-]  84.0